Calculated start, saddle point and product (electronic energies, gas phase; machine-learned potential, ±3 kJ/mol)

CC1=NSC(NO)N(C)C1 → C/C(CN(C)/C=N/O)=N/S

Start (Å)
C 1.38 1.75 -2.02
C 0.98 0.74 -0.99
N 1.41 -0.46 -1.13
S 1.05 -1.68 -0.01
C 0.00 -0.84 1.29
N -0.83 -1.81 1.96
O -0.01 -2.64 2.78
N -0.78 0.21 0.71
C -1.79 -0.24 -0.24
C 0.09 1.22 0.14
H 0.50 2.16 -2.52
H 2.04 1.30 -2.75
H 1.89 2.59 -1.54
H 0.66 -0.41 2.04
H -1.26 -2.43 1.28
H 0.62 -3.09 2.21
H -2.33 0.63 -0.60
H -1.38 -0.78 -1.10
H -2.51 -0.88 0.28
H 0.72 1.64 0.93
H -0.53 2.04 -0.23

Saddle point (Å), 138 kJ/mol above the start
C 1.38 1.63 -2.08
C 0.89 0.55 -1.15
N 1.21 -0.66 -1.40
S 0.87 -2.14 -0.60
C -0.30 -0.47 1.71
N -0.72 -1.70 1.96
O -0.01 -2.33 2.99
N -0.75 0.18 0.67
C -1.87 -0.31 -0.13
C 0.12 1.15 0.03
H 0.55 2.15 -2.56
H 2.02 1.19 -2.84
H 1.96 2.39 -1.54
H 0.48 -0.03 2.32
H -0.64 -2.24 1.06
H 0.81 -2.63 2.56
H -2.36 0.56 -0.56
H -1.50 -0.97 -0.91
H -2.55 -0.84 0.52
H 0.83 1.53 0.77
H -0.49 1.99 -0.32

Product (Å), 11 kJ/mol from the start
C 0.54 1.66 -2.38
C 0.81 0.55 -1.41
N 1.24 -0.55 -1.88
S 1.65 -1.92 -1.01
C -0.14 -0.61 1.86
N -0.91 -1.50 2.35
O -0.37 -1.91 3.60
N -0.42 0.02 0.69
C -1.61 -0.33 -0.05
C 0.57 0.87 0.06
H -0.51 1.95 -2.35
H 0.80 1.34 -3.39
H 1.13 2.55 -2.12
H 0.77 -0.30 2.37
H 1.34 -1.61 0.26
H -0.98 -2.61 3.86
H -1.90 0.49 -0.69
H -1.46 -1.23 -0.66
H -2.42 -0.53 0.66
H 1.51 0.77 0.60
H 0.27 1.92 0.13

Bond lengths, start to saddle to product (Å; atoms in order): S4-C5 1.87, 3.08, 3.63; N6-H15 1.02, 1.05, 3.07; S4-H15 2.75, 2.25, 1.35